Computed reactions, easiest found (gas phase, no zero-point energy; products apart; from a machine-learned potential, ±3 kJ/mol)

**C/C=C(/N)OCOC(C)O**

| product | barrier (kJ/mol) | reaction energy (kJ/mol) |
|---|---|---|
| C/C=C(/N)OCO.CC=O | 202 | 66 |
| C/C=C(/N)OC(C)O.C=O | 276 | 70 |
| CC[C@]1(N)OCO[C@@]1(C)O | 382 | -77 |
| C[C@H]1C[C@H](O)OCO[C@H]1N | 480 | -43 |